Easiest reactions found, calculated (gas phase, electronic energies; closed-shell steps only; ±0.014 eV)

product, barrier, reaction energy (eV)

From CC1=C(C)/C(=C/O)C1
CC1=C(C)C(C=O)C1	2.97	-0.34
C=C1CC(CO)=C1C	3.35	0.22
CC1=C(C)C(CO)=C1	3.94	1.62